[1,5] hydrogen shift, calculated barrier and reaction energy (electronic energies, gas phase; closed-shell steps only; ±2 kJ/mol)

(barrier, reaction energy; kJ/mol)
C=C(O)/C(C)=C(\S)OC | COC(=S)/C(C)=C(\C)O | 55 | -85
CC1=CPC2=C1CN2 | CC1=C2CNC2=PC1 | 80 | -44
CC/C(=N/C)C(C)=S | C=N/C(CC)=C(/C)S | 132 | 16
C=NC(C)=C(CC)CC | C/C=C(CC)/C(C)=N\C | 147 | -11
BCC(C)=C1CNC1 | [BH3-]C/C(C)=C1\C=[NH+]C1 | 148 | 91
C/C=N\C(F)=C/C | C=C/N=C(/F)CC | 170 | -21
C=C(C)C#CCCl | CC(C)=C=C=CCl | 286 | 28
CC1=NCCC1=C=N | CC1=C(C=N)CC=N1 | 303 | -42
CC#CC(=N)C(=O)CCC | C=C=C=C(N)C(=O)CCC | 327 | 23
CC1=NCCC1=C=N | CC1=C(C#N)CCN1 | 340 | -92